Calculated reaction path (electronic energies, gas phase; from a machine-learned potential, ±0.6 kcal/mol)

C[SiH2][C@@](F)(Cl)C[C@@H](O)Cl → C[SiH2]C(F)(Cl)CC=O.Cl (loss of hydrogen chloride)

Reactant (Å):
C -2.13 1.40 0.92
Si -1.98 -0.31 0.22
C -0.31 -0.50 -0.69
F -0.28 -1.75 -1.30
Cl -0.28 0.71 -2.01
C 0.91 -0.40 0.20
C 2.23 -0.47 -0.54
O 2.64 0.81 -0.83
Cl 3.47 -1.30 0.51
H -3.09 1.52 1.41
H -1.35 1.60 1.65
H -2.05 2.15 0.13
H -3.03 -0.60 -0.78
H -1.99 -1.33 1.29
H 0.89 0.54 0.77
H 0.84 -1.23 0.91
H 2.17 -1.10 -1.42
H 3.41 0.77 -1.41

Transition state (Å), 34.3 kcal/mol above it:
C 2.05 1.38 -1.49
Si 1.25 -0.28 -1.65
C 0.37 -0.74 -0.01
F -0.08 -2.04 -0.10
Cl 1.57 -0.68 1.32
C -0.81 0.13 0.38
C -1.42 -0.30 1.66
O -1.85 0.60 2.44
Cl -3.79 -1.26 2.10
H 1.33 2.16 -1.26
H 2.81 1.37 -0.71
H 2.54 1.65 -2.43
H 2.21 -1.36 -1.89
H 0.18 -0.28 -2.67
H -0.55 1.18 0.43
H -1.60 0.00 -0.38
H -1.42 -1.33 1.97
H -2.59 0.11 2.96

Product (Å), at 4.5 kcal/mol:
C 2.16 1.44 -1.40
Si 1.43 -0.23 -1.71
C 0.34 -0.75 -0.22
F -0.17 -2.02 -0.45
Cl 1.38 -0.85 1.23
C -0.84 0.17 0.08
C -1.60 -0.25 1.32
O -2.08 0.56 2.08
Cl -3.57 -1.25 4.16
H 1.38 2.20 -1.28
H 2.77 1.44 -0.50
H 2.78 1.74 -2.24
H 2.45 -1.28 -1.85
H 0.52 -0.22 -2.87
H -0.50 1.20 0.21
H -1.52 0.12 -0.77
H -1.72 -1.33 1.49
H -3.01 -0.35 3.42

Changing bonds at start, saddle and product (Å; atoms numbered as listed): C7–Cl9 1.82, 2.59, 3.60; O8–H18 0.96, 1.02, 1.87; Cl9–H18 2.82, 2.02, 1.29


C=C(Cl)C(=O)Cl → O=C=C(Cl)CCl ([1,3] shift of a group)

Reactant (Å):
C -0.84 0.63 0.67
C 0.15 0.46 -0.21
Cl 0.77 1.79 -1.12
C 0.81 -0.83 -0.53
O 1.68 -0.98 -1.32
Cl 0.17 -2.22 0.38
H -1.21 -0.22 1.23
H -1.26 1.60 0.84

Transition state (Å), 50.5 kcal/mol above it:
C 0.44 0.77 0.53
C -0.67 0.14 -0.03
Cl -1.98 1.00 -0.75
C -0.61 -1.21 -0.26
O -0.97 -2.25 -0.60
Cl 1.79 -0.99 -0.20
H 0.89 0.43 1.45
H 0.62 1.80 0.26

Product (Å), at 16.6 kcal/mol:
C 0.63 0.59 0.36
C -0.66 -0.01 -0.07
Cl -2.05 1.02 -0.11
C -0.82 -1.27 -0.42
O -1.00 -2.38 -0.74
Cl 1.92 -0.64 0.32
H 0.57 0.97 1.37
H 0.93 1.40 -0.31

Bond lengths, start to saddle to product (Å; atoms in order): C4–Cl6 1.78, 2.40, 2.91; C1–Cl6 3.03, 2.33, 1.78


C=C[O-].O=S(=O)(Cl)CC1CCC1 → C=CO.O=S([O-])(Cl)=CC1CCC1 (hydrogen transfer between molecules)

Reactant (Å):
C -0.07 -0.75 0.63
S -0.89 -1.88 -0.42
O -1.33 -1.29 -1.64
O -0.19 -3.12 -0.43
Cl -2.68 -2.32 0.61
C -0.58 0.67 0.83
C -1.99 0.92 1.42
C -2.47 1.36 0.01
C -0.99 1.48 -0.42
H 0.96 -0.62 0.16
H 0.04 -1.30 1.57
H 0.24 1.13 1.39
H -1.97 1.76 2.12
H -2.51 0.08 1.88
H -3.08 2.25 -0.05
H -2.97 0.54 -0.51
H -0.71 1.06 -1.39
H -0.61 2.50 -0.35
C 3.70 -1.22 -1.15
C 3.37 0.04 -0.73
O 2.32 0.42 -0.08
H 4.62 -1.37 -1.70
H 3.06 -2.07 -0.97
H 4.10 0.82 -0.98

Transition state (Å), 1.0 kcal/mol above it:
C 0.07 -0.61 0.67
S -0.68 -1.73 -0.38
O -1.11 -1.15 -1.61
O 0.05 -2.96 -0.38
Cl -2.53 -2.31 0.56
C -0.52 0.77 0.92
C -1.97 0.93 1.46
C -2.42 1.38 0.05
C -0.93 1.60 -0.32
H 1.19 -0.34 0.15
H 0.25 -1.17 1.59
H 0.23 1.26 1.53
H -2.02 1.75 2.18
H -2.46 0.06 1.88
H -3.09 2.24 -0.01
H -2.85 0.55 -0.51
H -0.60 1.24 -1.29
H -0.63 2.64 -0.20
C 3.27 -1.53 -1.27
C 3.21 -0.22 -0.90
O 2.31 0.38 -0.17
H 4.08 -1.86 -1.90
H 2.51 -2.24 -0.98
H 4.02 0.43 -1.26

Product (Å), at -8.9 kcal/mol:
C 0.01 -0.58 0.73
S -0.61 -1.66 -0.33
O -1.07 -1.10 -1.57
O 0.12 -2.90 -0.34
Cl -2.60 -2.42 0.46
C -0.57 0.79 0.98
C -2.02 0.90 1.53
C -2.49 1.34 0.13
C -1.02 1.63 -0.25
H 1.69 -0.01 -0.10
H 0.38 -1.11 1.60
H 0.17 1.30 1.60
H -2.11 1.70 2.27
H -2.46 -0.02 1.93
H -3.20 2.17 0.07
H -2.88 0.49 -0.44
H -0.69 1.29 -1.22
H -0.76 2.68 -0.12
C 3.17 -1.59 -1.37
C 3.35 -0.30 -1.05
O 2.51 0.49 -0.35
H 3.93 -2.08 -1.95
H 2.29 -2.14 -1.08
H 4.23 0.24 -1.36

Changing bonds at start, saddle and product (Å; atoms numbered as listed): C1–H10 1.13, 1.27, 1.96; H10–O21 1.74, 1.37, 0.99